Computed reactions, easiest found (gas phase, no zero-point energy; reactants and products apart; closed-shell steps only)

product, barrier, reaction energy (kcal/mol)

C=C(O)CC=S
O=C1CC(S)C1	36.4 ± 0.5	-5.9 ± 0.4
C=C(O)/C=C/S	55.8 ± 0.4	-3.3 ± 0.4  ([1,3] hydrogen shift)
C=C=O.CC=S	89.7 ± 0.4	+15.3 ± 0.4  (loss of ketene)


C[C@H](C=O)[C@](C)(S)C(N)=O
C[C@@H]1[C@@H](O)NC(=O)[C@@]1(C)S	46.7 ± 0.7	-11.6 ± 0.7
C[C@H](C=O)[C@](C)(S)C(=N)O	48.4 ± 0.7	+15.1 ± 0.7  ([1,3] hydrogen shift)
C[C@@H]1[C@@H](O)OC(=N)[C@@]1(C)S	53.1 ± 0.7	+4.1 ± 0.7
C/C(=C\O)C(C)(S)C(N)=O	73.5 ± 0.7	+8.3 ± 0.7  ([1,3] hydrogen shift)
CCC(C)(SC=O)C(N)=O	81.1 ± 0.7	-6.3 ± 0.7
C=CC(C)(S)C(N)=O.C=O	81.1 ± 0.8	+32.8 ± 0.7  (loss of formaldehyde)
C[C@H](S)[C@H](C)C=O.N=C=O	86.9 ± 0.7	+16.8 ± 0.7  (loss of isocyanic acid)


CNS[C@]1(O)CC[C@H]1C
CC1CCC1=O.CNS	55.4 ± 0.6	+13.5 ± 0.6
CNSC1=CCC1C.O	70.8 ± 0.6	+18.1 ± 0.6  (loss of water)
CCC(C)C(=O)SNC	73.1 ± 0.6	-23.2 ± 0.6


C=C(/C=C/[C@H](C)Br)[C@H](C)F
C[C@H](F)C1=C[C@H]([C@H](C)Br)C1	45.3 ± 0.7	+8.7 ± 0.7  (ring closure (ring of 4))
Br.C=C/C=C/C(=C)C(C)F	49.8 ± 0.7	+18.8 ± 0.7  (loss of hydrogen bromide)
C/C(Br)=C\C=C(/C)C(C)F	71.4 ± 0.7	-1.4 ± 0.7  ([1,5] hydrogen shift)
C/C(=C\[C@H]1C[C@@H]1Br)[C@H](C)F	73.8 ± 0.7	+12.3 ± 0.7


CC1(Cl)CC(=C=CN)CO1
CC1=CC(=C=CN)CO1.Cl	31.4 ± 0.7	+15.0 ± 0.7  (loss of hydrogen chloride)
C=C(CC(C)=O)/C(Cl)=C\N	44.2 ± 0.7	-13.6 ± 0.8
CC1(Cl)C/C(=C\C=N)CO1	50.7 ± 0.7	-17.8 ± 0.7  ([1,3] hydrogen shift)
CC1(Cl)C/C(=C/C=N)CO1	55.7 ± 0.7	-18.1 ± 0.7  ([1,3] hydrogen shift)
C#CC1=COC(C)(Cl)C1.N	65.2 ± 0.7	+14.3 ± 0.7  (loss of ammonia)
CC(C)(Cl)OCC#CC=N	85.1 ± 0.7	+18.6 ± 0.7
C/C(Cl)=C\C(=C=CN)CO	87.9 ± 0.7	+14.2 ± 0.8


NNC1=C(F)C1.SC1N=N1
N/N=C1\C[C@]1(F)N1N[C@@H]1S	14.6 ± 0.7	-39.5 ± 0.8  (addition)
NN[C@]1(N2N[C@H]2S)C=C1F	23.6 ± 0.8	-17.0 ± 0.8  (addition)


CN/C=C(/O)NSC
C/N=C/C(=N)O.CS	28.6 ± 2.1	-4.0 ± 0.6  (loss of methanethiol)
CNCC(=O)NSC	46.7 ± 0.6	-21.4 ± 0.6  ([1,3] hydrogen shift)


C=CC1=CCC1O
C=CC(C=C)=CO	28.3 ± 0.3	-10.2 ± 0.3  (ring opening)
CC=C=CCC=O	47.2 ± 0.3	-1.3 ± 0.3
C=C[C@]12CC[C@H]1O2	74.5 ± 0.4	+12.2 ± 0.3
C=C/C=C/CC=O	75.8 ± 0.3	-14.9 ± 0.3
C=C/C(C=O)=C/C	79.1 ± 0.3	-16.0 ± 0.3
C/C=C1/[C@H]2C[C@@]12O	79.2 ± 0.3	+28.6 ± 0.3